Calculated barriers for different R in [R]C(=O)CCC(=O)F (electronic energies, gas phase; closed-shell steps only; lowest routes found; ±0.7 kcal/mol)

R = cyclopropyl: O=C(F)CCC(=O)C1CC1 → OC1(C2CC2)CC=C(F)O1

barrier, kcal/mol
CC(=O)C(=O)CCC(=O)F → CC(=O)C1(O)CC=C(F)O1: 53.3
O=C(F)CCC(=O)OC(F)(F)F → OC1(OC(F)(F)F)CC=C(F)O1: 59.6
O=CCCC(=O)F → OC1CC=C(F)O1: 53.0
O=C(F)CCC(=O)CCl → OC1(CCl)CC=C(F)O1: 51.9
O=C(F)CCC(=O)S → OC1(S)CC=C(F)O1: 54.8
O=C(F)CCC(=O)C1CC1 → OC1(C2CC2)CC=C(F)O1: 48.5